Isomers by computed energy, eV (electronic energies, gas phase; best shapes found; ±0.02 eV)

CC1=COCCC1(C)C < CC1=CCOCC1(C)C < C[C@]12CCOC[C@@]1(C)C2 < C=C[C@]1(C)C[C@]1(C)CO
0.00, 0.13, 0.55, 1.04

C=C(F)C#CC(=O)F < C=C(F)C(F)=C=C=O < C=C=C=C(F)C(=O)F < C=C(F)C1=C(F)C1=O < OC(F)=C=C1C=C1F < FC1=C=C=C(F)OC1
0.00, 0.28, 0.32, 1.02, 2.65, 2.94